Isomers by computed energy, kcal/mol (electronic energies, gas phase; best shapes found; ±0.8 kcal/mol)

NC(=O)C1=CC2C=CC=C2C=C1  0.0
C#CCc1ccc(C(N)=O)cc1  3.5
C#CCc1ccc(C(=N)O)cc1  15.2
NC(=O)C1=C[C@H]2[C@]34C[C@@]23[C@@H]2[C@H]1[C@@H]24  67.0

---

C=C1SC1(O)/C=C/C  0.0
C=C1OC1(S)/C=C/C  15.9
C#CC(O)(S)/C=C/C  16.3